Calculated reactions, lowest barriers found (gas phase, no zero-point energy; relative to separate molecules; products apart, ions in contact; closed-shell steps only; machine-learned potential)

{
 "reactant": "BC/C(N)=N/C.NOC/C=N/O",
 "reactions_ev": [
  {
   "product": "BCC(=N)N(C)C(CON)NO",
   "barrier": 1.68,
   "reaction_energy": -0.32,
   "error": 0.04,
   "type": "addition"
  }
 ]
}

{
 "reactant": "O=C(O)/C=C\\Br",
 "reactions_ev": [
  {
   "product": "OC1=CC(Br)O1",
   "barrier": 2.75,
   "reaction_energy": 1.61,
   "error": 0.02,
   "type": "ring closure (ring of 4)"
  },
  {
   "product": "C=CBr.O=C=O",
   "barrier": 3.04,
   "reaction_energy": -0.28,
   "error": 0.02,
   "type": "loss of carbon dioxide"
  },
  {
   "product": "OC(O)=C=CBr",
   "barrier": 3.1,
   "reaction_energy": 1.7,
   "error": 0.02,
   "type": "[1,3] hydrogen shift"
  },
  {
   "product": "O=C1OC1CBr",
   "barrier": 3.27,
   "reaction_energy": 1.09,
   "error": 0.02
  },
  {
   "product": "O.O=C=C=CBr",
   "barrier": 3.46,
   "reaction_energy": 2.04,
   "error": 0.02,
   "type": "loss of water"
  }
 ]
}

{
 "reactant": "CNSC(=N)N.O=C(F)CF",
 "reactions_ev": [
  {
   "product": "CNSC(=N)NC(O)(F)CF",
   "barrier": 0.72,
   "reaction_energy": -0.48,
   "error": 0.03,
   "type": "addition"
  },
  {
   "product": "CNSC(N)=[NH2+].[O-]/C(F)=C\\F",
   "barrier": 1.11,
   "reaction_energy": 1.07,
   "error": 0.04,
   "type": "hydrogen transfer between molecules"
  }
 ]
}

{
 "reactant": "CNS/C(=C\\CS)C(=S)C#N",
 "reactions_ev": [
  {
   "product": "CN.N#CC1=C(/C=C\\S)SS1",
   "barrier": 1.27,
   "reaction_energy": -0.03,
   "error": 0.03,
   "type": "loss of methylamine"
  },
  {
   "product": "C=N.N#CC(=S)C(=S)CCS",
   "barrier": 1.31,
   "reaction_energy": 0.62,
   "error": 0.03
  },
  {
   "product": "CNSC(/C=C/S)=C(/S)C#N",
   "barrier": 1.98,
   "reaction_energy": -0.18,
   "error": 0.03,
   "type": "[1,5] hydrogen shift"
  },
  {
   "product": "C=C/C(SNC)=C(/C#N)SS",
   "barrier": 2.03,
   "reaction_energy": -0.35,
   "error": 0.09,
   "type": "[1,5] shift of a group"
  },
  {
   "product": "CN1S/C(=C\\CS)C(=S)C1=N",
   "barrier": 2.47,
   "reaction_energy": -0.53,
   "error": 0.03
  }
 ]
}